Calculated start, saddle point and product (electronic energies, gas phase; ±0.7 kcal/mol)

CN(CN)C(F)CSCO → C=O.CN(CN)C(F)CS (loss of formaldehyde)

Start (Å)
C -0.409 -2.112 0.452
N -0.792 -0.944 -0.334
C -1.486 -1.276 -1.561
N -0.735 -2.204 -2.399
C 0.181 0.062 -0.485
F 1.283 -0.370 -1.286
C 0.771 0.548 0.819
S 1.870 1.958 0.525
C 1.454 2.927 1.988
O 0.113 3.348 2.035
H -1.243 -2.811 0.443
H -0.226 -1.822 1.483
H 0.465 -2.626 0.052
H -1.725 -0.328 -2.052
H -2.424 -1.764 -1.297
H 0.088 -1.754 -2.776
H -1.303 -2.523 -3.171
H -0.252 0.891 -1.042
H -0.039 0.886 1.464
H 1.327 -0.250 1.303
H 1.619 2.338 2.886
H 2.153 3.765 1.981
H -0.076 3.809 1.212

Saddle point (Å), 52.6 kcal/mol above the start
C -0.461 -1.995 0.457
N -0.845 -0.848 -0.359
C -1.576 -1.206 -1.558
N -0.867 -2.176 -2.380
C 0.134 0.138 -0.560
F 1.200 -0.315 -1.396
C 0.777 0.615 0.726
S 1.804 2.078 0.447
C 1.482 2.883 2.354
O 0.279 3.319 2.103
H -1.304 -2.681 0.492
H -0.249 -1.672 1.473
H 0.396 -2.537 0.055
H -1.808 -0.268 -2.073
H -2.518 -1.662 -1.255
H -0.059 -1.754 -2.816
H -1.471 -2.533 -3.109
H -0.311 0.968 -1.110
H 0.006 0.892 1.445
H 1.420 -0.163 1.127
H 1.615 2.044 3.048
H 2.321 3.586 2.369
H 0.650 3.032 0.760

Product (Å), +15.5 kcal/mol from the start
C -0.631 -1.823 0.413
N -0.870 -0.699 -0.485
C -1.645 -1.047 -1.658
N -1.069 -2.158 -2.409
C 0.235 0.128 -0.756
F 1.225 -0.540 -1.536
C 0.936 0.625 0.491
S 2.129 1.944 0.158
C 1.393 2.715 3.229
O 0.252 2.325 3.255
H -1.562 -2.374 0.523
H -0.339 -1.456 1.394
H 0.126 -2.512 0.037
H -1.756 -0.127 -2.241
H -2.636 -1.358 -1.329
H -0.209 -1.875 -2.858
H -1.712 -2.467 -3.124
H -0.091 0.958 -1.382
H 0.210 0.961 1.230
H 1.521 -0.184 0.923
H 2.233 2.066 3.515
H 1.650 3.739 2.925
H 1.228 2.904 -0.077

Bond lengths, start to saddle to product (Å; atoms in order): S8–C9 1.80, 2.09, 3.25; O10–H23 0.96, 1.42, 3.52; S8–H23 2.77, 1.53, 1.34